[1,2] hydrogen shift, calculated (gas phase, electronic energies; closed-shell steps only; ±2 kJ/mol)

barrier, reaction energy in kJ/mol
CCC1=CCN(C)C1=O>>CCC1=C([O-])[N+](C)=CC1  212  +144
C=C(CC)/N=C\N>>C=C(CC)N[C]N  306  +96
C[BH2-][S+]=C=NCc1ccc(F)cc1>>C[BH2-]S[C]/[NH+]=C\c1ccc(F)cc1  365  +178
C=CCC1(C)CCN1S>>C=CCC1(C)CC[NH+]1[S-]  167  +21
CCCSC1CC=NN1>>CCCSC1CC=[NH+][N-]1  270  +94
N=C1COC(CF)(SS)C1>>N=C1COC(CF)([SH]=S)C1  203  +87
CC/C(N)=C(/S)OC>>CCC(=[NH2+])C([S-])OC  152  +54
C=CC(C#CN)CO>>C=C/C(=C\[C]N)CO  259  +55
NC1=NCCN=C1>>N[C-]1C=NCC=[NH+]1  295  +120
COC(C)(C)C[SiH3]>>[CH2-][OH+]C(C)(C)C[SiH3]  368  +338
C/C(=N/S)NCCl>>C/C(N[S-])=[NH+]/CCl  194  +15
C/N=C(C)/C(=N\C)SC>>[CH2-]/[NH+]=C(SC)\C(C)=N\C  294  +85